Isomers, calculated energies in kJ/mol (electronic energies, gas phase; best shapes found; ±3 kJ/mol)

isomer,energy
O=C(O)c1ccc(S)cc1,0
O=C(O)C1=CCC(=S)C=C1,103
O=C1OC12C=CC(S)=CC2,251